Loss of methylamine, calculated barrier (gas phase, electronic energies; closed-shell steps only; from a machine-learned potential)

(barrier; kcal/mol)
CNSCC1NC1=S → CN.S=CC1NC1=S: 50 ± 1
NCCN/C(C=O)=C/Br → C=N/C(C=O)=C/Br.CN: 110 ± 1
CC(O)(F)ON → CN.O=C(O)F: 70 ± 2
CNC(N)(O)CO → CN.N=C(O)CO: 55 ± 1
CNC(C)CN(C)C → C/C=C/N(C)C.CN: 71 ± 1